Computed reactions, easiest found (gas phase, electronic energies; products apart; from a machine-learned potential, ±0.6 kcal/mol)

Reactions of C=NC(C)CC(=C)C

| product | barrier (kcal/mol) | reaction energy (kcal/mol) |
|---|---|---|
| C=C(C)CC/N=C/C | 28.6 | -2.9 |
| CC1=CC(C)NCC1 | 54.5 | -17.3 |
| C=C(C)/C=C/C.C=N | 65.9 | +17.8 |
| C[C@H]1CC=N[C@@H](C)C1 | 73.2 | -22.7 |